Addition, calculated (gas phase, no zero-point energy; relative to separate molecules; machine-learned potential, ±0.03 eV)

barrier in eV
- C1=NCN=CC1.S=CC1C=N1 → S=C[C@@H]1N[C@H]1[C@@H]1CC=NC=N1: 1.29
- C=C=C1CP1.O/C=N/[SiH3] → C/C(=C1\CP1)N([SiH3])C=O: 1.13
- CCCC(C)S.S=NCCl → CCCC(C)SSNCCl: 0.61
- C=C=CC(N)S.N#CF → C=C=CC(S)NC(=N)F: 1.39
- CC(S)C(=O)O.C[C@@H](N)[C@@H](C)O → C[C@H](S)C(O)(O)N[C@H](C)[C@@H](C)O: 1.87
- C=C=C=NCC.NCCOCS → C=C([C]NCC)NCCOCS: 1.20
- BC=C.C=C=C(O)Cl → BCCC(O)(Cl)C#C: 1.07
- NOC1=CC1Cl.O=NCS → NOC1(ONCS)C=C1Cl: 1.18
- N=C=C(S)C=O.OC(P)=C=CS → N#C[C@@](S)(C=O)[C@H](S)/C=C(/O)P: 0.42
- CC(C=O)N=O.NCC1C=C1Br → C/C(C=O)=N/O[C@@]1(Br)C[C@@H]1CN: 0.93